Retro-[2+2] cycloaddition, calculated reaction energy and barrier (gas phase, electronic energies; products apart; closed-shell steps only)

(reaction energy, barrier; kJ/mol)
FC1C=NC1 | C#N.C=CF | -10 ± 1 | 202 ± 8
SC1(CCBr)CCO1 | C=C.O=C(S)CCBr | -4 ± 2 | 265 ± 2
SC1(CCBr)CCO1 | C=C(S)CCBr.C=O | 53 ± 2 | 219 ± 2
FC1(CNS)CCC1 | C=C.C=C(F)CNS | 116 ± 2 | 304 ± 9
N/C(=C/S)C1CCO1 | C=C/C(N)=C\S.C=O | 21 ± 2 | 221 ± 9
CON(C)C1OCN1N | C=NN.CON(C)C=O | -55 ± 3 | 159 ± 3